Computed reactions, easiest found (gas phase, electronic energies; reactants and products apart; closed-shell steps only; ±0.6 kcal/mol)

**CN1OC(CO)OP1**
  C/N=[PH+]\[O-].O=CCO   barrier 27 kcal/mol; ΔE -19 kcal/mol
  C/N=[PH+]/[O-].O=CCO   barrier 28 kcal/mol; ΔE -14 kcal/mol
  CN1OCC(O)OP1   barrier 77 kcal/mol; ΔE -4 kcal/mol


**C/C=C/C1CC1.CN**
  CCC(NC)C1CC1   barrier 55 kcal/mol; ΔE -17 kcal/mol
  CCC(CN)C1CC1   barrier 91 kcal/mol; ΔE -22 kcal/mol